Calculated reactions, lowest barriers found (electronic energies, gas phase)

Reactant: NSC1=CC2(CC2)N=C1
Product: C/C=C1/C=C(SN)C=N1
Barrier: 215 ± 9 kJ/mol
Reaction energy: -51 ± 3 kJ/mol

Reactant: NSC1=CC2(CC2)N=C1
Product: CCC1=C=C(SN)C=N1
Barrier: 328 ± 3 kJ/mol
Reaction energy: 236 ± 9 kJ/mol

Reactant: C#CC[C@H]1CC[C@H]1C(C)=O
Product: C#C/C=C/CC/C=C(/C)O
Barrier: 183 ± 2 kJ/mol
Reaction energy: 19 ± 2 kJ/mol

Reactant: C#CC[C@H]1CC[C@H]1C(C)=O
Product: C[C@]1(O)C=C=C[C@H]2CC[C@H]21
Barrier: 230 ± 2 kJ/mol
Reaction energy: 73 ± 2 kJ/mol

Reactant: C#CC[C@H]1CC[C@H]1C(C)=O
Product: C[C@H]1OC=C=C[C@H]2CC[C@H]21
Barrier: 270 ± 2 kJ/mol
Reaction energy: 76 ± 2 kJ/mol

Reactant: C=N[C@H]1CC[C@@H](C)CN1[SiH3]
Product: C/N=C/CCC(C)CN=[SiH2]
Barrier: 224 ± 3 kJ/mol
Reaction energy: 147 ± 3 kJ/mol

Reactant: C=N[C@H]1CC[C@@H](C)CN1[SiH3]
Product: C=N[C@H]1CC[C@@H](C)C[SiH2]N1
Barrier: 485 ± 9 kJ/mol
Reaction energy: -42 ± 3 kJ/mol